Computed reactions, easiest found (gas phase, electronic energies; products apart; machine-learned potential, ±0.8 kcal/mol)

N#CC(O)(CO)c1ccccc1
- C=O.N=C=C(O)c1ccccc1: activation energy 54.4 kcal/mol; ΔE 49.1 kcal/mol
- N#C[C@@]1(CO)O[C@]12C=CC=CC2: activation energy 75.1 kcal/mol; ΔE 44.2 kcal/mol
- N#C[C@@]1(O)CO[C@@H]2C=CC=C[C@H]21: activation energy 89.3 kcal/mol; ΔE 33.8 kcal/mol
- C=O.N#CC(O)c1ccccc1: activation energy 98.5 kcal/mol; ΔE 25.5 kcal/mol